Calculated relative energies of isomers, kJ/mol (gas phase, electronic energies; best shapes found; from a machine-learned potential, ±1.2 kJ/mol)

O=C=CCC=C=O  0
C=CC1=CC(=O)O1  10
O=C1OC2=CCC12  176